Lowest calculated barriers found (electronic energies, gas phase; products apart; from a machine-learned potential, ±0.6 kcal/mol)

C=C=C(CNCCC)[SiH](C)C
* C=NCCC.CC#C[SiH](C)C, barrier 43.3 kcal/mol, reaction energy +12.4 kcal/mol
* CCC1=C([SiH](C)C)CNCC1, barrier 78.6 kcal/mol, reaction energy -28.4 kcal/mol
FC1=C2CC2N=C1Cl
* C=C1C=NC(Cl)=C1F, barrier 0.8 kcal/mol, reaction energy -41.5 kcal/mol  (ring opening)
* C=C1C=C(F)C(Cl)=N1, barrier 38.0 kcal/mol, reaction energy -50.3 kcal/mol
* FC1=C(Cl)NC2=C1C2, barrier 54.3 kcal/mol, reaction energy +8.7 kcal/mol  ([1,5] hydrogen shift)
* FC1=C(Cl)NC2C=C12, barrier 62.3 kcal/mol, reaction energy +17.5 kcal/mol  ([1,5] hydrogen shift)